Calculated reaction path (gas phase, electronic energies; from a machine-learned potential, ±0.6 kcal/mol)

C[C@H]1N[C@@]1(C)[C@H](S)Br → Br.C[C@H]1N[C@@]1(C)C=S (loss of hydrogen bromide)

Start (Å)
C 0.515 1.645 1.353
C 1.052 0.482 0.570
N 0.791 -0.909 0.989
C 0.237 -0.410 -0.288
C 0.863 -1.023 -1.511
C -1.251 -0.199 -0.331
S -2.089 -1.754 -0.683
Br -1.695 1.210 -1.636
H 0.509 2.547 0.743
H -0.499 1.474 1.712
H 1.146 1.827 2.223
H 2.074 0.616 0.234
H 0.064 -0.908 1.699
H 0.665 -0.415 -2.394
H 1.937 -1.098 -1.362
H 0.476 -2.027 -1.687
H -1.623 0.201 0.604
H -3.325 -1.285 -0.481

Saddle point (Å), 30 kcal/mol above the start
C 0.508 1.767 0.970
C 1.083 0.468 0.500
N 0.909 -0.758 1.226
C 0.291 -0.680 -0.135
C 0.957 -1.519 -1.187
C -1.130 -0.506 -0.165
S -2.081 -1.296 -1.293
Br -2.657 1.901 -0.622
H 0.387 2.458 0.138
H -0.470 1.652 1.431
H 1.190 2.205 1.699
H 2.058 0.535 0.029
H 0.192 -0.636 1.938
H 0.764 -1.117 -2.180
H 2.030 -1.534 -1.011
H 0.596 -2.547 -1.148
H -1.641 0.065 0.598
H -3.143 -0.483 -1.029

Product (Å), 9 kcal/mol from the start
C 0.781 1.803 0.655
C 1.241 0.399 0.381
N 0.872 -0.708 1.246
C 0.376 -0.708 -0.164
C 0.998 -1.746 -1.050
C -1.043 -0.406 -0.329
S -2.035 -1.045 -1.443
Br -4.173 1.347 0.326
H 0.833 2.408 -0.249
H -0.237 1.845 1.035
H 1.433 2.257 1.401
H 2.267 0.325 0.038
H 0.122 -0.414 1.867
H 0.936 -1.447 -2.096
H 2.041 -1.879 -0.773
H 0.482 -2.700 -0.940
H -1.457 0.308 0.382
H -3.590 0.337 -0.528

Bond lengths, start to saddle to product (Å; atoms in order): C6–Br8 1.97, 2.89, 3.65; S7–H18 1.34, 1.36, 2.27; Br8–H18 3.20, 2.47, 1.44


CCC#CC(N)(CON)OC → C=O.CCC=C=C(N)CON (loss of formaldehyde)

Start (Å)
C 2.909 -1.532 2.031
C 1.416 -1.769 1.817
C 0.835 -0.824 0.863
C 0.377 -0.018 0.092
C -0.191 0.945 -0.865
N 0.423 2.226 -0.668
C -1.704 1.083 -0.700
O -1.997 1.398 0.642
N -3.424 1.435 0.775
O 0.051 0.534 -2.221
C -0.172 -0.831 -2.529
H 3.453 -1.640 1.095
H 3.308 -2.247 2.748
H 3.086 -0.527 2.410
H 0.884 -1.677 2.765
H 1.246 -2.785 1.460
H 1.426 2.136 -0.771
H 0.095 2.857 -1.388
H -2.197 0.151 -0.980
H -2.045 1.875 -1.373
H -3.609 2.369 1.127
H -3.607 0.808 1.553
H -1.206 -1.134 -2.347
H 0.041 -0.937 -3.588
H 0.492 -1.478 -1.956

Saddle point (Å), 43 kcal/mol above the start
C 2.856 -2.060 1.180
C 1.341 -2.206 1.066
C 0.724 -1.044 0.381
C 0.273 0.126 0.507
C -0.304 1.152 -0.217
N 0.402 2.301 -0.469
C -1.800 1.323 -0.186
O -2.109 2.158 0.920
N -3.530 2.359 0.918
O -0.388 0.239 -1.991
C 0.130 -0.940 -2.138
H 3.311 -1.961 0.195
H 3.289 -2.929 1.672
H 3.107 -1.172 1.758
H 0.897 -2.294 2.058
H 1.093 -3.117 0.522
H 1.386 2.157 -0.630
H -0.022 2.890 -1.166
H -2.278 0.349 -0.086
H -2.129 1.784 -1.118
H -3.626 3.368 0.974
H -3.826 2.003 1.822
H -0.560 -1.776 -2.310
H 1.064 -1.009 -2.707
H 0.591 -1.282 -0.964

Product (Å), 7 kcal/mol from the start
C 3.095 -2.109 1.159
C 1.578 -1.988 1.247
C 0.999 -1.375 0.001
C 0.320 -0.255 -0.040
C -0.366 0.870 -0.020
N 0.209 2.147 -0.064
C -1.865 0.842 0.027
O -2.294 1.582 1.160
N -3.727 1.614 1.131
O -0.514 1.606 -3.172
C -0.137 0.474 -2.994
H 3.388 -2.698 0.289
H 3.503 -2.595 2.045
H 3.555 -1.126 1.067
H 1.292 -1.388 2.109
H 1.144 -2.982 1.384
H 1.178 2.133 -0.344
H -0.316 2.781 -0.648
H -2.218 -0.188 0.083
H -2.268 1.303 -0.882
H -3.946 2.604 1.181
H -3.995 1.227 2.030
H -0.839 -0.372 -2.948
H 0.930 0.230 -2.877
H 1.186 -1.914 -0.928

Changing bonds at start, saddle and product (Å; atoms numbered as listed): C5–O10 1.44, 2.00, 3.24; C11–H25 1.09, 1.31, 3.42; C3–H25 2.91, 1.37, 1.09


N#CC#CSC1(P)CO1 → N#CC=C=S.P=C1CO1

Start (Å)
N 0.741 -1.804 4.512
C 0.877 -1.421 3.424
C 1.035 -0.965 2.141
C 1.163 -0.564 1.002
S 1.423 -0.014 -0.557
C -0.269 0.353 -1.069
P -1.358 1.458 -0.078
C -0.454 0.281 -2.525
O -0.969 -0.733 -1.664
H -1.288 0.699 1.109
H -0.340 2.349 0.325
H -1.196 0.917 -2.990
H 0.380 -0.033 -3.142

Saddle point (Å), 36 kcal/mol above the start
N 0.376 -1.346 4.364
C 0.506 -0.964 3.277
C 0.622 -0.468 1.967
C 1.405 -0.658 0.954
S 1.552 -0.338 -0.602
C -0.515 0.245 -1.074
P -1.345 1.062 0.242
C -0.436 0.332 -2.532
O -1.070 -0.762 -1.828
H -0.284 0.224 1.567
H -0.432 2.146 0.242
H -1.119 0.983 -3.058
H 0.487 0.068 -3.031

Product (Å), 8 kcal/mol from the start
N 1.227 -2.147 4.128
C 0.915 -1.620 3.144
C 0.509 -0.960 1.953
C 1.277 -0.957 0.876
S 2.169 -0.947 -0.384
C -1.098 0.921 -1.156
P -1.627 1.734 0.207
C -0.488 0.717 -2.445
O -1.090 -0.344 -1.613
H -0.437 -0.437 1.925
H -1.152 2.974 -0.277
H -1.045 0.934 -3.345
H 0.589 0.654 -2.524

Changing bonds at start, saddle and product (Å; atoms numbered as listed): S5–C6 1.80, 2.20, 3.84; P7–H10 1.41, 1.89, 3.01; C3–H10 3.04, 1.21, 1.08